Isomers by computed energy, kcal/mol (electronic energies, gas phase; best shapes found)

C=C1C(C=N)=C(C)C1S  0.0
C=C(C=S)C1=C(C)NC1  8.4 ± 0.6
C=C1C2=CN[C@@]2(C)[C@H]1S  40.5 ± 0.6
C[C@@]12S[C@@H]1[C@]1(C)NC=C21  44.4 ± 0.6

---

C#C/C=C\C([O-])(OC)OC  0.0
[CH-]=C=CC(OC)C(=O)OC  1.6 ± 0.4
COC1(OC)C=C[C-]=CO1  9.1 ± 0.4

---

Cc1ncc([Si](C)(C)C)n1C  0.0
Cc1nc([Si](C)(C)C)cn1C  1.3 ± 0.8
Cn1[c-][n+](C)cc1[Si](C)(C)C  33.7 ± 0.8
CN1[C][NH+](C)[C-]=C1[Si](C)(C)C  106.8 ± 0.8

---

CC1(CCO)CCOC1  0.0
C=CC(C)(CO)CCO  9.0 ± 0.4
C[C@@H]1OC[C@]1(C)CCO  13.8 ± 0.4